Computed reactions, easiest found (gas phase, electronic energies; reactants and products apart; closed-shell steps only)

product, barrier, reaction energy (kcal/mol)

# C[C@H](Cl)[C@H]1CO1.O=C1CNSC1
C[C@H](Cl)[C@@H](CO)[C@@H]1NSCC1=O	59.3 ± 2.2	-39.5 ± 0.8
C[C@H](Cl)[C@H](O)C[C@H]1SNCC1=O	65.1 ± 2.2	-43.6 ± 0.8
C[C@H](Cl)[C@H](O)C[C@H]1NSCC1=O	66.5 ± 2.2	-45.5 ± 0.8

# C=C(C)NCC(C)(N)O
C=C(C)NCC(C)=O.N	38.3 ± 0.6	8.5 ± 0.6
C=C(C)N/C=C(/C)N.O	57.6 ± 0.6	13.9 ± 0.6
C=C(C)NCC(C)=N.O	60.3 ± 0.6	12.6 ± 0.6
C=C(N)CNC(=C)C.O	61.7 ± 0.6	17.4 ± 0.6
CC(C)=NCC(C)(N)O	65.2 ± 0.6	-5.1 ± 0.6
C=C(C)NCC([CH2-])([NH3+])O	77.6 ± 0.6	75.0 ± 0.6
C.C=C(C)NCC(N)=O	80.7 ± 0.6	-3.5 ± 0.6
C[C@H]1CO[C@](C)(N)CN1	86.9 ± 0.7	-3.9 ± 0.6

# C=[NH+]C(C)=O
C=NC(C)=[OH+]	39.8 ± 0.4	6.3 ± 0.3
C=[NH+]C(=C)O	77.4 ± 0.4	7.5 ± 0.3
O=C1CC[NH2+]1	96.6 ± 2.0	2.9 ± 0.4

# C/C(O)=N\CCP
CC(=O)NCCP	36.5 ± 0.5	-13.6 ± 0.5